Computed reactant, transition state and product (gas phase, no zero-point energy; from a machine-learned potential, ±0.6 kcal/mol)

CNC(O)ONC#CO → CNC(O)=C=N.O=CO (loss of formic acid)

17
reactant, positions in Å
C -0.762 0.963 -2.069
N -0.254 0.239 -0.913
C -1.270 -0.404 -0.149
O -2.020 -1.375 -0.818
O -0.675 -1.084 0.941
N -0.161 -0.114 1.870
C 1.202 -0.099 1.875
C 2.398 0.007 1.833
O 3.713 0.025 1.849
H -1.311 0.336 -2.776
H 0.071 1.434 -2.585
H -1.429 1.753 -1.726
H 0.455 -0.436 -1.169
H -1.983 0.342 0.201
H -1.429 -2.103 -1.035
H -0.527 -0.424 2.760
H 4.020 0.839 1.440

17
transition state, 15.7 kcal/mol above the reactant
C 0.226 0.884 -1.648
N 0.234 -0.146 -0.616
C -1.082 -0.443 -0.053
O -1.972 -0.911 -1.020
O -0.934 -1.417 0.910
N -0.457 -0.739 2.198
C 0.751 -0.122 2.060
C 1.310 0.338 1.018
O 2.338 0.992 0.498
H -0.368 0.595 -2.513
H 1.250 1.084 -1.953
H -0.197 1.795 -1.225
H 0.647 -1.012 -0.943
H -1.475 0.487 0.364
H -2.013 -1.866 -0.917
H -0.408 -1.558 2.787
H 2.185 1.939 0.579

17
product, -62.4 kcal/mol relative to the reactant
C 0.930 1.989 -1.372
N 0.545 0.679 -0.842
C -1.978 -1.742 0.027
O -2.445 -2.329 -1.080
O -1.846 -2.298 1.085
N -0.432 0.086 2.437
C 0.300 0.147 1.445
C 1.089 0.390 0.418
O 2.475 0.316 0.493
H 0.504 2.097 -2.367
H 2.010 2.127 -1.429
H 0.508 2.762 -0.734
H 0.791 -0.049 -1.500
H -1.726 -0.698 -0.173
H -2.643 -3.248 -0.855
H -0.801 -0.855 2.588
H 2.755 0.522 1.388

Bond lengths, start to saddle to product (Å; atoms in order): N2–C3 1.42, 1.46, 3.60; O5–N6 1.44, 1.53, 3.08; N2–C8 3.82, 2.02, 1.40


C=C[O-].FC1CO1 → C=COCC([O-])F

13
reactant, positions in Å
C -0.223 -1.389 -0.893
O 0.129 -0.687 -2.143
C -0.965 -0.266 -1.419
F -2.171 -0.498 -2.037
H 0.457 -1.248 -0.052
H -0.639 -2.371 -1.079
H -0.936 0.722 -0.984
C 0.791 1.481 1.091
C 0.727 0.394 1.930
O 1.171 -0.788 1.750
H 0.367 2.426 1.405
H 1.315 1.429 0.142
H 0.196 0.593 2.887

13
transition state, 8.7 kcal/mol above the reactant
C 0.482 -0.999 -0.735
O 0.661 -0.728 -2.481
C -0.309 -0.253 -1.683
F -1.581 -0.765 -1.950
H 1.359 -0.550 -0.313
H 0.313 -2.055 -0.676
H -0.429 0.826 -1.593
C 0.200 1.354 1.456
C -0.261 0.131 1.856
O -0.306 -0.987 1.218
H 0.144 2.185 2.146
H 0.601 1.536 0.468
H -0.656 0.101 2.887

13
product, -21.3 kcal/mol relative to the reactant
C 0.298 -1.033 -0.253
O 0.468 -0.409 -2.514
C -0.296 -0.369 -1.503
F -1.590 -1.216 -1.675
H 1.321 -0.680 -0.114
H 0.295 -2.106 -0.418
H -0.794 0.590 -1.248
C 0.491 1.399 1.191
C -0.258 0.356 1.575
O -0.437 -0.824 0.970
H 0.513 2.269 1.829
H 1.032 1.424 0.258
H -0.823 0.397 2.499

Changing bonds at start, saddle and product (Å; atoms numbered as listed): C1–O2 1.48, 1.77, 2.35; C1–O10 3.05, 2.11, 1.44


COC1C=C=C(Br)CC1 → BrC1=CC=CCC1.C=O (loss of formaldehyde)

18
reactant, positions in Å
C -0.213 -0.999 -2.040
O 0.853 -0.108 -1.775
C 0.684 0.672 -0.603
C -0.648 1.419 -0.500
C -1.502 0.903 0.371
C -1.282 0.098 1.396
Br -2.310 -1.434 1.768
C 0.128 0.196 1.920
C 0.984 -0.155 0.676
H -1.125 -0.461 -2.306
H 0.104 -1.614 -2.877
H -0.436 -1.647 -1.187
H 1.442 1.452 -0.698
H -0.761 2.368 -1.005
H 0.333 1.208 2.262
H 0.323 -0.496 2.737
H 0.823 -1.209 0.448
H 2.041 -0.040 0.913

18
transition state, 40.8 kcal/mol above the reactant
C -0.555 -1.049 -1.759
O 0.577 -0.386 -1.811
C 0.922 0.758 -0.547
C -0.282 1.502 -0.527
C -1.299 0.636 -0.116
C -1.158 -0.069 1.015
Br -2.073 -1.690 1.325
C 0.097 0.187 1.799
C 1.215 -0.016 0.739
H -1.491 -0.229 -1.114
H -1.088 -1.098 -2.707
H -0.603 -1.935 -1.125
H 1.790 1.199 -1.019
H -0.439 2.389 -1.122
H 0.120 1.207 2.176
H 0.209 -0.504 2.631
H 1.325 -1.080 0.523
H 2.167 0.333 1.138

18
product, -37.0 kcal/mol relative to the reactant
C -0.201 -1.957 -1.728
O 0.914 -1.689 -2.097
C 0.939 1.524 -0.222
C -0.319 1.642 -0.670
C -1.352 0.694 -0.255
C -1.115 -0.117 0.785
Br -2.437 -1.326 1.386
C 0.155 -0.041 1.581
C 1.322 0.397 0.694
H -2.298 0.667 -0.774
H -1.088 -1.693 -2.324
H -0.392 -2.479 -0.777
H 1.708 2.201 -0.570
H -0.588 2.419 -1.371
H -0.002 0.679 2.391
H 0.370 -1.001 2.045
H 1.654 -0.444 0.077
H 2.166 0.679 1.323

Bond lengths, start to saddle to product (Å; atoms in order): C1–H10 1.09, 1.40, 3.49; O2–C3 1.42, 1.74, 3.72; C5–H10 3.03, 1.33, 1.08